Isomers, calculated energies in kJ/mol (gas phase, no zero-point energy; best shapes found)

isomer,energy
C#CN1CCCCC1=O,0
[c-]1coc2[n+]1CCCC2,50 ± 3
C#CNC(=O)CCC=C,66 ± 3
C=C=NCCCC=C=O,73 ± 3
C#CN1CCCC=C1O,81 ± 3
C#C/N=C/CCCC=O,113 ± 3
C=[C-][N+]1=CCCCC1=O,158 ± 3

isomer,energy
CC(=O)Nc1ccc(OS(C)(=O)=O)cc1,0
C/C(O)=N\c1ccc(OS(C)(=O)=O)cc1,42 ± 4
C=S(=O)(O)Oc1ccc(NC(C)=O)cc1,203 ± 4

isomer,energy
CC[C@]1(C)SC[C@@H](N)S1,0
C=C(N)SC(C)(S)CC,72 ± 3
CCC(C)(S)SCC=N,83 ± 3
CC/C(C)=[S+]/CC(N)[S-],271 ± 9

isomer,energy
N/C=C\C([SiH3])NBF,0
N[C@H]1BN[C@@H]([SiH3])[C@@H]1F,126 ± 2
N=CBNC([SiH3])CF,179 ± 2
BN[C@@H]([SiH3])[C@H](F)C=N,203 ± 2
N[C@H]1[BH2-][NH+]=C([SiH3])[C@@H]1F,234 ± 2
NC([BH2-][N+]#C[SiH3])CF,253 ± 2